Calculated reactions (gas phase, no zero-point energy; relative to separate molecules; closed-shell steps only)

**CCCCCl.[SiH4]**
1. CCCC.[SiH3]Cl; barrier 2.97 ± 0.02 eV
2. CCCC([SiH3])Cl.[H][H]; barrier 3.42 ± 0.02 eV
3. CC([SiH3])CCCl.[H][H]; barrier 3.48 ± 0.02 eV
4. CCCC[SiH3].Cl; barrier 3.53 ± 0.02 eV

**CP(C)C.O=[N+]([O-])CCCl**
1. CP1(C)(C)ON(CCCl)O1; barrier 0.74 ± 0.03 eV  ([3+1] cycloaddition)
2. CP(C)(C)=O.O=NCCCl; barrier 1.45 ± 0.03 eV  (substitution at oxygen)
3. CON(CCCl)OP(C)C; barrier 3.70 ± 0.09 eV